Computed reactions, easiest found (gas phase, no zero-point energy; products apart; closed-shell steps only; from a machine-learned potential)

Reactant: C[C@]1(N)C[C@@H]1CF
Product: C=C/C=C(\C)N.F
Barrier: 58.5 ± 0.5 kcal/mol
Reaction energy: -1.7 ± 0.5 kcal/mol

Reactant: C[C@]1(N)C[C@@H]1CF
Product: C=C(N)CCCF
Barrier: 63.3 ± 0.5 kcal/mol
Reaction energy: -9.0 ± 0.5 kcal/mol

Reactant: C[C@]1(N)C[C@@H]1CF
Product: CC1([NH3+])C[C-]1CF
Barrier: 69.0 ± 0.5 kcal/mol
Reaction energy: +65.8 ± 0.5 kcal/mol

Reactant: C[C@]1(N)C[C@@H]1CF
Product: C=C1CC1(C)N.F
Barrier: 73.4 ± 0.5 kcal/mol
Reaction energy: +24.2 ± 0.5 kcal/mol

Reactant: NO[C@H]1C=N[C@@H]1F
Product: NO/C=C/N=C/F
Barrier: 22.7 ± 0.5 kcal/mol
Reaction energy: -12.1 ± 0.5 kcal/mol

Reactant: NO[C@H]1C=N[C@@H]1F
Product: C#N.NO/C=C\F
Barrier: 53.6 ± 2.1 kcal/mol
Reaction energy: +4.6 ± 0.5 kcal/mol

Reactant: NO[C@H]1C=N[C@@H]1F
Product: N/C=N\C(F)C=O
Barrier: 58.9 ± 2.1 kcal/mol
Reaction energy: -64.5 ± 0.5 kcal/mol

Reactant: NO[C@H]1C=N[C@@H]1F
Product: F[C@H]1N[C@@H]2NO[C@@H]21
Barrier: 60.5 ± 0.5 kcal/mol
Reaction energy: +3.5 ± 0.5 kcal/mol

Reactant: CC(F)(N[SiH3])B1CC1
Product: C/C(=[NH+]\[SiH3])[B-]1(F)CC1
Barrier: 1.3 ± 0.6 kcal/mol
Reaction energy: -45.5 ± 0.6 kcal/mol